Cycloaddition: 4 computed examples (gas phase, electronic energies; relative to separate molecules; ±0.05 eV)

barrier, reaction energy in eV
CC(=O)OCc1ccc(Cl)cc1.O=[O+][O-] → CC(=O)OCC1=CC=C(Cl)[C@@H]2OOO[C@H]12: 0.61, -0.98
CC(=O)OCc1ccc(Cl)cc1.O=[O+][O-] → CC(=O)OC[C@@]12C=CC(Cl)=C[C@@H]1OOO2: 0.64, -1.01
C#[N+][O-].CC(=O)OCc1ccc(C#N)cc1 → CC(=O)OCC1=CC=C(C#N)[C@@H]2C=NO[C@H]12: 0.85, -0.57
C=[N+](C)[O-].COC(=O)Cc1ccccc1 → COC(=O)C[C@@]12C=CC=C[C@@H]1CN(C)O2: 1.15, -0.02